Easiest reactions found, calculated (gas phase, no zero-point energy; reactants and products apart; closed-shell steps only; from a machine-learned potential)

CC(C)C1(OCCl)SCS1

| product | reaction energy (eV) | barrier (eV) | kind |
|---|---|---|---|
| C=S.CC(C)C(=S)OCCl | +0.67 ± 0.03 | 1.81 ± 0.09 | retro-[2+2] cycloaddition |

C=C(C)C(=C)C(C)(O)NO

| product | reaction energy (eV) | barrier (eV) | kind |
|---|---|---|---|
| C=C(C)C(=C)C(C)=O.NO | +0.58 ± 0.03 | 2.07 ± 0.03 |  |
| C=C(C)C(=C)C(C)(O)[NH2+][O-] | +0.69 ± 0.03 | 2.12 ± 0.03 | [1,2] hydrogen shift |
| C=C(C)C(=C)/C(C)=N\O.O | +0.14 ± 0.03 | 2.52 ± 0.03 | loss of water |
| C=C(C)C(=C)/C(C)=N/O.O | +0.11 ± 0.03 | 2.54 ± 0.03 | loss of water |
| C=C1[C@@H](C)CO[C@]1(C)NO | -0.25 ± 0.03 | 3.52 ± 0.03 |  |
| C=CC(=C)C.CC(=O)NO | +0.05 ± 0.03 | 3.89 ± 0.03 |  |
| C.C=C(C)C(=C)C(=O)NO | +0.01 ± 0.03 | 4.02 ± 0.03 | loss of methane |

B/C=C1/CC1C.CSc1coso[nH]1

| product | reaction energy (eV) | barrier (eV) | kind |
|---|---|---|---|
| CSC(=N)/C=[O+]\SO[BH2-]/C=C1/CC1C | -1.08 ± 0.05 | -0.04 ± 0.04 |  |

C#[N+][O-].C=CCC1=CC(=O)NC1=O

| product | reaction energy (eV) | barrier (eV) | kind |
|---|---|---|---|
| C=CC[C@@]12ON=C[C@@H]1C(=O)NC2=O | -1.91 ± 0.04 | 0.40 ± 0.04 | [3+2] cycloaddition |
| C=CCC1=CC(O/C=N\O)=NC1=O | -0.15 ± 0.04 | 0.75 ± 0.04 | addition |
| C=CCC1=CC(=O)NC12OC=NO2 | -1.05 ± 0.04 | 0.84 ± 0.04 | [3+2] cycloaddition |

C[C@@H]1C=C[C@H](F)[C@H]1CS

| product | reaction energy (eV) | barrier (eV) | kind |
|---|---|---|---|
| C[C@H]1[C@@H]2CS[C@H]1C[C@@H]2F | -0.63 ± 0.03 | 2.22 ± 0.03 |  |
| C[C@@H]1C=C=C[C@H]1CS.F | +3.29 ± 0.03 | 3.42 ± 0.03 | loss of hydrogen fluoride |

C1=C2CCP2C1.CCOC(=S)S

| product | reaction energy (eV) | barrier (eV) | kind |
|---|---|---|---|
| CCOC(=S)S[C@@H]1CP2CC[C@@H]12 | -2.19 ± 0.04 | 0.50 ± 0.04 | addition |

C=CO.O=C1C=C(B(O)O)C(=O)N1

| product | reaction energy (eV) | barrier (eV) | kind |
|---|---|---|---|
| O=CC[C@@H]1C(=O)NC(=O)[C@H]1B(O)O | -1.33 ± 0.04 | 0.69 ± 0.04 | addition |
| O=CCC1(O)C=C(B(O)O)C(=O)N1 | -0.59 ± 0.04 | 0.91 ± 0.04 | addition |
| O=CCC1(B(O)O)CC(=O)NC1=O | -1.23 ± 0.04 | 1.03 ± 0.04 | addition |
| CC(O)OC1=NC(=O)C(B(O)O)=C1 | -0.28 ± 0.04 | 1.46 ± 0.04 | addition |
| O=C1C=C(B(O)O)C(OCCO)=N1 | +0.42 ± 0.04 | 2.35 ± 0.04 | addition |
| O=C1NC2=C[C@@]1(B(O)O)C[C@@H](O)O2 | +2.13 ± 0.04 | 2.63 ± 0.04 | [4+2] cycloaddition |
| O=C1NC2=C[C@@]1(B(O)O)[C@@H](O)CO2 | +2.36 ± 0.04 | 2.92 ± 0.04 | [4+2] cycloaddition |

NO.O=C1C=C(C(=O)O)C(=O)N1

| product | reaction energy (eV) | barrier (eV) | kind |
|---|---|---|---|
| O=C(O)C1=CC(O)(NO)NC1=O | -0.04 ± 0.04 | 1.56 ± 0.04 | addition |
| O=C1C=C(C(O)(O)NO)C(=O)N1 | -0.14 ± 0.04 | 1.59 ± 0.04 | addition |
| NO[C@@H]1C(=O)NC(=O)[C@H]1C(=O)O | -0.58 ± 0.04 | 1.82 ± 0.04 | addition |
| O=C1CC(NO)(C(=O)O)C(=O)N1 | -0.92 ± 0.04 | 1.83 ± 0.04 | addition |